Computed reactions, easiest found (gas phase, electronic energies; relative to separate molecules; products apart, ions in contact; machine-learned potential)

From CN(/N=C\O)C(=N)C#N
  CN(/N=C\[O-])C(=[NH2+])C#N   ΔE = 7.0 ± 0.6 kcal/mol   barrier 32.5 ± 0.6 kcal/mol  ([1,6] hydrogen shift)
  C=NC(=N)C#N.N=CO   ΔE = 4.5 ± 0.6 kcal/mol   barrier 78.0 ± 0.6 kcal/mol
  C.N#CC(=N)/N=N/C=O   ΔE = 29.1 ± 0.6 kcal/mol   barrier 78.7 ± 0.6 kcal/mol  (loss of methane)

* * *

From O=C=Cc1ccc(F)cc1
  O=C1C=C2C=CC(F)=CC12   ΔE = 34.8 ± 0.7 kcal/mol   barrier 44.4 ± 0.7 kcal/mol  (ring closure (ring of 4))
  O=C1[C@H]2C(F)=CC=C3[C@@H]1[C@H]32   ΔE = 77.6 ± 0.7 kcal/mol   barrier 99.4 ± 0.7 kcal/mol

* * *

From CC(C)(C)C=C=O.c1cc[nH]c1
  CC(C)(C)/C=C(\O)n1cccc1   ΔE = -13.2 ± 0.8 kcal/mol   barrier 40.7 ± 0.8 kcal/mol  (addition)
  CC(C)(C)CC(=O)C1C=CN=C1   ΔE = -10.1 ± 0.8 kcal/mol   barrier 41.2 ± 0.8 kcal/mol  (addition)
  CC(C)(C)/C=C(\O)C1C=CN=C1   ΔE = 0.9 ± 0.8 kcal/mol   barrier 43.3 ± 0.8 kcal/mol  (addition)
  CC(C)(C)CC(=O)n1cccc1   ΔE = -34.2 ± 0.8 kcal/mol   barrier 46.7 ± 0.8 kcal/mol  (addition)
  CC(C)(C)C#COC1C=CNC1   ΔE = 38.0 ± 0.8 kcal/mol   barrier 53.5 ± 0.8 kcal/mol  (addition)
  CC(C)(C=C=O)CC1C=CCN1   ΔE = 7.4 ± 0.8 kcal/mol   barrier 74.1 ± 0.8 kcal/mol  (addition)

* * *

From C=C=O.CN
  C=C(O)NC   ΔE = -18.2 ± 0.3 kcal/mol   barrier 19.9 ± 0.4 kcal/mol  (addition)
  CNC(C)=O   ΔE = -42.5 ± 0.3 kcal/mol   barrier 32.7 ± 0.4 kcal/mol  (addition)
  C=C(O)CN   ΔE = -20.1 ± 0.3 kcal/mol   barrier 69.2 ± 0.5 kcal/mol  (addition)

* * *

From CC(F)/C(O)=C(\O)C=O
  CC(F)C(=O)/C(O)=C\O   ΔE = -0.2 ± 0.6 kcal/mol   barrier 4.8 ± 0.6 kcal/mol  ([1,5] hydrogen shift)
  C/C=C(/O)C(=O)C=O.F   ΔE = 15.0 ± 0.6 kcal/mol   barrier 40.1 ± 0.6 kcal/mol  (loss of hydrogen fluoride)
  C[C@H](F)[C@]1(O)C(=O)[C@@H]1O   ΔE = 39.2 ± 0.6 kcal/mol   barrier 40.8 ± 0.6 kcal/mol
  C[C@H](F)C(=O)[C@@H](O)C=O   ΔE = 1.8 ± 0.6 kcal/mol   barrier 58.8 ± 0.6 kcal/mol  ([1,3] hydrogen shift)
  O/C=C(/O)[C@]1(O)C[C@@H]1F   ΔE = 34.0 ± 0.6 kcal/mol   barrier 73.1 ± 0.6 kcal/mol

* * *

From NC1C=CCNC1
  C=C/C=C/N.C=N   ΔE = 29.7 ± 0.5 kcal/mol   barrier 53.1 ± 0.5 kcal/mol  (retro-[4+2] cycloaddition)
  NC1=C[CH-]C[NH2+]C1   ΔE = 59.1 ± 0.6 kcal/mol   barrier 69.2 ± 0.5 kcal/mol  (hydrogen shift)
  C=NCC/C=C\N   ΔE = 12.1 ± 0.5 kcal/mol   barrier 73.4 ± 0.5 kcal/mol
  C1=CCNC=C1.N   ΔE = 7.9 ± 0.5 kcal/mol   barrier 74.6 ± 0.5 kcal/mol  (loss of ammonia)
  C=CCNCC=N   ΔE = 17.5 ± 0.5 kcal/mol   barrier 78.9 ± 2.1 kcal/mol
  C1C[C@H]2N[C@H]2CN1   ΔE = 10.8 ± 0.5 kcal/mol   barrier 79.2 ± 0.5 kcal/mol
  CNC/C=C\C=N   ΔE = 16.1 ± 0.5 kcal/mol   barrier 105.4 ± 0.5 kcal/mol

* * *

From CO[C@H]1C=NO[C@@](O)(Br)[C@H]1C
  Br.CO[C@H]1C=NOC(=O)[C@H]1C   ΔE = 2.3 ± 0.8 kcal/mol   barrier 26.3 ± 0.8 kcal/mol  (loss of hydrogen bromide)
  CO[C@@H](CN=O)[C@H](C)C(=O)Br   ΔE = 12.3 ± 0.8 kcal/mol   barrier 55.1 ± 0.8 kcal/mol
  C=O.C[C@H]1C=CNO[C@@]1(O)Br   ΔE = 15.5 ± 0.8 kcal/mol   barrier 66.5 ± 0.8 kcal/mol  (loss of formaldehyde)
  COC(/C=N\O)/C(C)=C(/O)Br   ΔE = 18.3 ± 0.8 kcal/mol   barrier 80.7 ± 2.1 kcal/mol

* * *

From COC/[O+]=C(\Cl)Cc1cccs1
  C=[O+]COC(Cl)Cc1cccs1   ΔE = 8.2 ± 0.8 kcal/mol   barrier 29.6 ± 0.8 kcal/mol  ([1,5] hydrogen shift)
  C/[O+]=C(/Cl)Cc1cccs1.C=O   ΔE = 7.2 ± 0.8 kcal/mol   barrier 57.5 ± 0.9 kcal/mol  (loss of formaldehyde)
  COC[OH+][C@]1(Cl)C=C2SC=C[C@H]21   ΔE = 52.9 ± 0.8 kcal/mol   barrier 82.4 ± 0.8 kcal/mol